Calculated reaction energies (electronic energies, gas phase; products apart; machine-learned potential, ±0.6 kcal/mol)

product, reaction energy (kcal/mol)

# CC1(N)CN1C(=N)C#N
CC(=N)C/N=C(\N)C#N	-21
C=C(N)C/N=C(\N)C#N	-16
C=C(N)C/N=C(/N)C#N	-16
CC12CN1C(=N)C(=N)N2	-9


# CC1(C)CN=C(CO)O1
CC1(C)CNC2(CO2)O1	25
C=C(C)C/N=C(\O)CO	16
CC(C)/C=N\C(=O)CO	8
C=O.[C-]#[N+]CC(C)(C)O	43
C=C(C)CNC(=O)CO	2
CC1(C)CN/C(=C/O)O1	17